[1,2] shift of a group, calculated reaction energy and barrier (electronic energies, gas phase; closed-shell steps only)

reaction energy, barrier in kJ/mol
N[C@]1(F)OCC(=O)[C@@H]1N=O | NC1(F)OCC(=O)C=[N+]1[O-] | -49 ± 3 | 146 ± 3
O=NC1CCCN1CS | [O-][N+]1=CCCCN1CS | 24 ± 3 | 247 ± 9
CC(C)(C)C(S)C=[OH+] | CC(C)(C)C(O)C=[SH+] | 19 ± 2 | 81 ± 2
CC1=C[C@H](N=O)[C@H]1P | CC1=CC=[N+]([O-])C1P | -136 ± 2 | 124 ± 2
NCPCOC1(Cl)CC1 | C=[PH](N)COC1(Cl)CC1 | 47 ± 3 | 319 ± 3
B[C@]1([SiH3])NC[C@@H]1C | CC1[BH2-]C([SiH3])=[NH+]C1 | -92 ± 2 | 62 ± 2